Computed reactions, easiest found (gas phase, electronic energies; reactants and products apart; closed-shell steps only)

reaction, barrier, reaction energy (kJ/mol)
CC(C)C1CCC=C1F >> C=CC.FC1=CCCC1  258 ± 3  107 ± 3
CC(C)C1CCC=C1F >> CC(C)[C@]12CC[C@H]1[C@H]2F  350 ± 9  118 ± 3
CC(C)C1CCC=C1F >> CC(C)C1=C=CCC1.F  472 ± 3  301 ± 3
O=C1COC(F)(Cl)C1 >> Cl.O=C1C=C(F)OC1  169 ± 2  51 ± 2
O=C1COC(F)(Cl)C1 >> C=C(Cl)OCC(=O)F  222 ± 2  57 ± 2
O=C1COC(F)(Cl)C1 >> F.O=C1C=C(Cl)OC1  222 ± 2  46 ± 2
O=C1COC(F)(Cl)C1 >> O=C(F)CC(=O)CCl  271 ± 2  -42 ± 2
O=C1COC(F)(Cl)C1 >> OC1=CC(F)(Cl)OC1  323 ± 3  35 ± 2
O=C1COC(F)(Cl)C1 >> O=C(Cl)CC(=O)CF  335 ± 2  -3 ± 2
O=C1COC(F)(Cl)C1 >> OC1=COC(F)(Cl)C1  340 ± 2  58 ± 2
CB(N)CCO.CC1BOSC1 >> CB(N)OBC(C)CSCCO  244 ± 4  -216 ± 4
CB(N)CCO.CC1BOSC1 >> C.CC1(B(N)CCO)BOSC1  266 ± 4  -15 ± 4
CB(N)CCO.CC1BOSC1 >> CCC(C)BOSB(N)CCO  358 ± 4  -83 ± 4